Isomers, calculated energies in kcal/mol (gas phase, electronic energies; best shapes found; machine-learned potential, ±0.6 kcal/mol)

isomer,energy
C[SiH](C)OC#CCCl,0.0
CC[SiH2]OC#CCCl,15.3
C[Si@@H]1CO[C][C@H]1CCl,44.8
C[SiH2]COC#CCCl,50.6
ClCC1[C]OC[SiH2]C1,56.9
C=[O+]/[C-]=C(/CCl)[SiH2]C,84.8